Calculated barriers (electronic energies, gas phase)

Reactant: N=C1CN1CCN
Product: C=NCCN.[C-]#[NH+]
Barrier: 1.46 ± 0.02 eV

Reactant: N=C1CN1CCN
Product: N=C1CNCCN1
Barrier: 1.67 ± 0.02 eV

Reactant: N=C1CN1CCN
Product: C=C(N)/N=C/CN
Barrier: 2.26 ± 0.09 eV

Reactant: N=C1CN1CCN
Product: NC[CH-][N+]1=C(N)C1
Barrier: 2.54 ± 0.02 eV

Reactant: N=C1CN1CCN
Product: N=C/C=N/CCN
Barrier: 2.97 ± 0.02 eV

Reactant: N=C1CN1CCN
Product: CN(C#N)CCN
Barrier: 3.48 ± 0.02 eV